Computed reactions, easiest found (gas phase, electronic energies; reactants and products apart; closed-shell steps only; from a machine-learned potential)

reactant: C#N.O=CC1CO1
product: N=CO/C=C1\CO1
barrier: 204 ± 2 kJ/mol
reaction energy: 41 ± 2 kJ/mol

reactant: C#N.O=CC1CO1
product: [C-]#[N+][C@@H](O)[C@H]1CO1
barrier: 213 ± 2 kJ/mol
reaction energy: 3 ± 2 kJ/mol

reactant: C#CC(C)(S)C#CC
product: C=C=C1C(=C)C1(C)S
barrier: 207 ± 2 kJ/mol
reaction energy: 31 ± 2 kJ/mol

reactant: C#CC(C)(S)C#CC
product: C#CC1(C)S/C1=C/C
barrier: 251 ± 2 kJ/mol
reaction energy: -51 ± 2 kJ/mol

reactant: C/C=N/CSN.CC1(S)CC1=O
product: C/C=N/CS1(=[NH2+])=C([O-])CC1(C)S
barrier: 53 ± 4 kJ/mol
reaction energy: 21 ± 4 kJ/mol

reactant: CCO.O=CC=O
product: CCOC(O)C=O
barrier: 122 ± 1 kJ/mol
reaction energy: -77 ± 1 kJ/mol

reactant: CCO.O=CC=O
product: C=O.CCOC=O
barrier: 263 ± 1 kJ/mol
reaction energy: -54 ± 1 kJ/mol

reactant: CCO.O=CC=O
product: CCOC(=O)C=O.[H][H]
barrier: 266 ± 1 kJ/mol
reaction energy: -19 ± 1 kJ/mol

reactant: C=P.CCc1ccco1
product: CC[C@@]12C=C[C@@H](CP1)O2
barrier: 34 ± 3 kJ/mol
reaction energy: -85 ± 3 kJ/mol

reactant: C=P.CCc1ccco1
product: C/C=C1\OC=CC1CP
barrier: 116 ± 3 kJ/mol
reaction energy: -39 ± 3 kJ/mol

reactant: C=P.CCc1ccco1
product: C=P[C@@H]1C=C[C@@H](CC)O1
barrier: 158 ± 3 kJ/mol
reaction energy: -19 ± 3 kJ/mol

reactant: C=P.CCc1ccco1
product: C=PC1C=C(CC)OC1
barrier: 180 ± 9 kJ/mol
reaction energy: -39 ± 3 kJ/mol

reactant: C1C[C@@H]2OC[C@H]12.N#C[C-]1[S+]2OC12Cl
product: N#C/[C-]=C(\Cl)OS[O+]1C[C@@H]2CC[C@@H]21
barrier: 242 ± 4 kJ/mol
reaction energy: 231 ± 4 kJ/mol

reactant: C1C[C@@H]2OC[C@H]12.N#C[C-]1[S+]2OC12Cl
product: N=C=C1SO[C@@]1(Cl)[C@@H]1C[C@H]2CO[C@H]21
barrier: 359 ± 4 kJ/mol
reaction energy: -10 ± 4 kJ/mol

reactant: C1C[C@@H]2OC[C@H]12.N#C[C-]1[S+]2OC12Cl
product: N=C=C1SO[C@@]1(Cl)[C@H]1C[C@@H]2OC[C@@H]21
barrier: 370 ± 4 kJ/mol
reaction energy: -12 ± 4 kJ/mol